Isomers, calculated energies in eV (electronic energies, gas phase; best shapes found; ±0.03 eV)

| isomer | energy |
|---|---|
| O=CO[C@@H](S)[C@@H](O)C(=O)O | 0.00 |
| O=C1O[C@@H](O)O[C@@H](S)[C@H]1O | 0.49 |
| O=COC(=O)[C@H](O)[C@@H](O)S | 0.60 |
| O=C(OC(O)O)C(O)C=S | 0.62 |
| O/C=C(\O)OC(O)OC=S | 1.82 |

| isomer | energy |
|---|---|
| CCC(=S)C(=S)CO | 0.00 |
| CCC1(CO)SC1=S | 0.03 |
| CCC(=C=S)SCO | 0.35 |

| isomer | energy |
|---|---|
| C=C(F)C/N=C\C | 0.00 |
| C=NC(C)C(=C)F | 0.02 |
| C=NC/C(F)=C/C | 0.05 |
| C[C@@H]1N2C[C@]12CF | 1.10 |
| CC1N2CC1(F)C2 | 1.37 |

| isomer | energy |
|---|---|
| CC(C)CC(N)C(=O)S | 0.00 |
| CC(C)(CCN)C(=O)S | 0.04 |
| CC(C)CC(N)C(O)=S | 0.07 |
| CC(C)(CC=N)C(O)S | 0.60 |
| CC1(C)C[C@@H](N)[C@@]1(O)S | 0.68 |